Calculated relative energies of isomers, kcal/mol (electronic energies, gas phase; best shapes found; ±0.6 kcal/mol)

isomer,energy
CC[C@@H]1N=CC[C@@H]1F,0.0
C=C[C@@H]1NCC[C@@H]1F,12.5
C[C@@H]1[C@H]2[C@@H](F)CCN21,17.8